Lowest calculated barriers found (electronic energies, gas phase; products apart; closed-shell steps only)

**CC(=O)/[NH+]=C/[C@@H]1C[C@@H]1C**
* CC(=O)/[NH+]=C/C1CCC1, barrier 53 ± 1 kcal/mol, energy change 6 ± 1 kcal/mol


**ONCCCCl**
* N=CCCCl.O, barrier 62 ± 1 kcal/mol, energy change -25 ± 1 kcal/mol
* C=CCNO.Cl, barrier 62 ± 1 kcal/mol, energy change 20 ± 1 kcal/mol
* OCNCCCl, barrier 88 ± 1 kcal/mol, energy change -29 ± 1 kcal/mol


**CS[C@@H](C)[C@@H]1[C@H](C)[C@H]1N**
* C/C=C/C(C)C=N.CS, barrier 51 ± 1 kcal/mol, energy change 12 ± 1 kcal/mol
* C=C[C@@H]1[C@H](C)[C@H]1N.CS, barrier 67 ± 1 kcal/mol, energy change 25 ± 1 kcal/mol
* CS/C(C)=C/C(C)CN, barrier 68 ± 1 kcal/mol, energy change -5 ± 1 kcal/mol
* CS[C@@H](C)[C-]1[C@H](C)[C@H]1[NH3+], barrier 72 ± 1 kcal/mol, energy change 70 ± 1 kcal/mol
* CS[C@@H](C)[C@@H]1[C-](C)[C@H]1[NH3+], barrier 74 ± 1 kcal/mol, energy change 72 ± 1 kcal/mol


**FCC1(C[SiH3])CCCO1**
* OCCC/C(=C\[SiH3])CF, barrier 61 ± 1 kcal/mol, energy change 13 ± 1 kcal/mol
* OCCC/C(=C/F)C[SiH3], barrier 71 ± 1 kcal/mol, energy change 11 ± 1 kcal/mol
* CC1(C[SiH2]F)CCCO1, barrier 71 ± 1 kcal/mol, energy change -55 ± 1 kcal/mol
* C=CCC(O)(CF)C[SiH3], barrier 84 ± 1 kcal/mol, energy change 9 ± 1 kcal/mol
* CF.[SiH3]/C=C1\CCCO1, barrier 87 ± 1 kcal/mol, energy change 20 ± 1 kcal/mol


**NOC(=S)CC(=O)O**
* C=C(S)ON.O=C=O, barrier 38 ± 1 kcal/mol, energy change 9 ± 1 kcal/mol
* NSC(=O)CC(=O)O, barrier 40 ± 2 kcal/mol, energy change -38 ± 1 kcal/mol
* OC1(O)CC(=S)ON1, barrier 46 ± 1 kcal/mol, energy change 7 ± 1 kcal/mol
* O.O=C1CC(=S)ON1, barrier 52 ± 1 kcal/mol, energy change 11 ± 1 kcal/mol
* CC(=S)ON.O=C=O, barrier 73 ± 1 kcal/mol, energy change -8 ± 1 kcal/mol


**FCCC1(CCl)CC=N1**
* C=C/N=C(\CCl)CCF, barrier 37 ± 1 kcal/mol, energy change -3 ± 1 kcal/mol
* C=C/N=C(/CCl)CCF, barrier 38 ± 1 kcal/mol, energy change -4 ± 1 kcal/mol
* C=CF.ClCC1=NCC1, barrier 62 ± 1 kcal/mol, energy change 26 ± 1 kcal/mol
* C=CC1(CCl)CC=N1.F, barrier 64 ± 1 kcal/mol, energy change 13 ± 1 kcal/mol
* [C-]#[N+]C(C)(CCl)CCF, barrier 80 ± 1 kcal/mol, energy change -7 ± 1 kcal/mol